Reactions found by calculation (gas phase, electronic energies; products apart; ±0.6 kcal/mol)

CC[C:1](PN)([OH:2])[NH:3]C → CC[C:1](PN)=[O:2].C[NH2:3] (loss of methylamine): broken C1–N3, O2–H4; formed N3–H4; ΔE +7.7 kcal/mol; barrier 37.4 kcal/mol

CC[C:1](NC)([OH:2])[PH:3]N → CC/[C:1](NC)=[P:3]\N.[OH2:2] (loss of water): broken C1–O2, P3–H4; formed O2–H4; ΔE +7.9 kcal/mol; barrier 46.6 kcal/mol

CN[C:2](PN)([CH2:1]C)[OH:3] → CN[C:2](PN)=[O:3].C[CH3:1] (loss of ethane): broken C1–C2, O3–H4; formed C1–H4; ΔE -6.8 kcal/mol; barrier 75.1 kcal/mol

C[CH2:1][C:2](O)(PN)[NH:3]C → C/[N:3]=[C:2](\O)PN.C[CH3:1] (loss of ethane): broken C1–C2, N3–H4; formed C1–H4; ΔE +9.5 kcal/mol; barrier 97.7 kcal/mol